Calculated start, saddle point and product (electronic energies, gas phase; ±2 kJ/mol)

S=C(Cl)C1=CCN1 → C=CC(=N)C(=S)Cl (ring opening)

Reactant (Å):
S 2.065 -1.680 1.534
C 1.575 -0.246 0.980
Cl 2.534 1.202 1.107
C 0.318 -0.022 0.311
C -0.276 1.010 -0.335
C -1.427 0.098 -0.675
N -0.751 -0.947 0.167
H -0.066 2.059 -0.451
H -2.406 0.378 -0.293
H -1.491 -0.179 -1.725
H -0.522 -1.821 -0.293

Transition state (Å), 125 kJ/mol above it:
S 2.205 -1.749 1.169
C 1.580 -0.303 0.820
Cl 2.515 1.162 0.901
C 0.203 -0.078 0.399
C -0.376 1.008 -0.240
C -1.471 0.364 -0.871
N -0.773 -1.024 0.466
H -0.199 2.063 -0.126
H -2.463 0.801 -0.932
H -1.274 -0.424 -1.582
H -0.395 -1.970 0.320

Product (Å), at -50 kJ/mol:
S 2.401 -1.688 1.196
C 1.573 -0.382 0.744
Cl 2.320 1.184 0.771
C 0.131 -0.410 0.274
C -0.499 0.820 -0.246
C -1.647 0.782 -0.925
N -0.535 -1.499 0.317
H -0.002 1.761 -0.072
H -2.098 1.691 -1.294
H -2.145 -0.158 -1.116
H 0.056 -2.251 0.678

Changing bonds at start, saddle and product (Å; atoms numbered as listed): C6–N7 1.50, 2.05, 2.83